Calculated relative energies of isomers, kcal/mol (gas phase, no zero-point energy; best shapes found; from a machine-learned potential)

| isomer | energy |
|---|---|
| C=C1C(=N)N(C)P(Cl)C1C | 0.0 |
| C=C1C(=N)N(C)P(C)C1Cl | 23.0 ± 0.7 |
| C=C(C#N)C(Cl)P(C)NC | 34.2 ± 0.7 |
| C=CC(Cl)P(C)N(C)C#N | 40.1 ± 0.7 |
| C=PC(Cl)C(=C)/C(N)=N/C | 54.4 ± 0.7 |
| C=[N+]1C([NH-])=C(C)C(Cl)P1C | 57.0 ± 2.1 |

| isomer | energy |
|---|---|
| C/N=C(/C)[C@@H]1S[C@@H]1C | 0.0 |
| C=N/C(C)=C/SCC | 3.4 ± 0.6 |
| CCSC1CN=C1C | 5.1 ± 0.6 |
| C=C(/C=[S+]/CC)[N-]C | 50.9 ± 2.1 |

| isomer | energy |
|---|---|
| CC[C@@]1(C)OC[C@H](C)[C@H]1SS | 0.0 |
| CC[C@@H](C)C1([C@@H](C)CO)SS1 | 10.0 ± 0.8 |
| CC/C(C)=C(/SS)C(C)CO | 11.0 ± 0.8 |

| isomer | energy |
|---|---|
| COC1(C)CCCC1=N | 0.0 |
| CO[C@@]12CCC[C@]1(N)C2 | 14.7 ± 0.6 |
| CCCC1(OC)CC1=N | 40.5 ± 0.6 |

| isomer | energy |
|---|---|
| C/C=C1/[C@@H](C)N[SiH2][C@@]12CP2 | 0.0 |
| C=C1PCC=C1C(C)N[SiH3] | 1.7 ± 0.7 |
| C=C[C@@]1([C@H](C)N[SiH3])[C@@H]2CP21 | 24.6 ± 0.7 |
| C/C=C(/C1=PC1)C(C)N[SiH3] | 26.9 ± 0.7 |
| C=C/C(=C1/CP1)C(C)N[SiH3] | 30.3 ± 0.7 |

| isomer | energy |
|---|---|
| O/N=C1\CCC=N1 | 0.0 |
| O=NC1=NCCC1 | 20.8 ± 0.5 |
| [O-]/N=C1\CCC=[NH+]1 | 33.7 ± 0.5 |

| isomer | energy |
|---|---|
| CCC(=S)NCC(C)O | 0.0 |
| CC[C@@]1(S)NC[C@@]1(C)O | 22.0 ± 0.6 |
| CC[C@@]1([S-])[NH2+]C[C@@]1(C)O | 34.5 ± 0.6 |

| isomer | energy |
|---|---|
| CC(CN)NCC(N)=O | 0.0 |
| CC1COC(N)(N)CN1 | 11.6 ± 0.6 |
| CC(CO)NCC(=N)N | 15.4 ± 0.6 |
| CC(CO)NC=C(N)N | 24.6 ± 0.6 |
| CC1[CH-]OC(N)(N)C[NH2+]1 | 77.3 ± 0.6 |

| isomer | energy |
|---|---|
| C=CC1([N+](=O)[O-])C=CC(=[NH2+])C=C1 | 0.0 |
| C=CC1=C[C@@H]2O[N+](=O)[C@H]1C=C2N | 25.8 ± 0.8 |
| C#CC(=[NH2+])/C=C\C(=C/C)[N+](=O)[O-] | 38.3 ± 0.8 |

| isomer | energy |
|---|---|
| C=[N+]1CC([O-])=NC(C)=N1 | 0.0 |
| CC1=NC2(CN=N1)CO2 | 25.3 ± 0.6 |
| C=C1N=C(C)N=NCO1 | 25.7 ± 0.6 |
| CC1=NN2COC(=N1)C2 | 46.7 ± 0.6 |
| C=C1N=C2CN(CO2)N1 | 54.0 ± 0.7 |
| CC1=N[N+]23[CH-]C2(N1)OC3 | 88.4 ± 0.7 |